Calculated relative energies of isomers, kcal/mol (gas phase, electronic energies; best shapes found; from a machine-learned potential, ±0.6 kcal/mol)

C1[C@H]2CN3[C@@H]1C[C@H]3O2  0
C=C/C=C/NCC=O  6
C=CC/C=N/CC=O  7
C=CC/C=N/C=C/O  11
C[C@H]1C[C@H]1/N=C\C=O  15
C=CC/C=[NH+]/C=C\[O-]  19
C1[C@H]2O[C@@H]3C[C@@H](C3)N12  31

C[C@H]1COC(=O)[C@H]1C#N  0
CC1COC(O)=C1C#N  14
CC1COC(=O)C1=C=N  20
CC1COC(=N)C1=C=O  22
CC(CO)C(=C=O)C#N  28

C=C[C@H]1C(=O)O[C@H]1SSC  0
C=C[C@]1(C=O)CSS[C@@H]1O  2
C=CC(=C=O)C(O)SSC  11
CSSC(O)C1=CCC1=O  13

CC1(C)OC=C(Cl)C1Cl  0
CC1(C)OC1(Cl)/C=C\Cl  21
CC1(C)OC(CCl)=C1Cl  22
CC(C)(O)C(Cl)=C=CCl  26
CC(C)(O)C1(Cl)C=C1Cl  40